Calculated start, saddle point and product (gas phase, electronic energies; machine-learned potential, ±0.6 kcal/mol)

CPC1=C[Si]1(C)N → CP=C=C[SiH](C)N

Reactant (Å):
C -0.982 -0.224 -3.120
P -1.666 0.478 -1.562
C -0.318 0.187 -0.419
C 1.037 0.104 -0.550
Si 0.539 -0.019 1.157
C 0.715 1.338 2.405
N 0.569 -1.493 1.999
H -0.206 0.446 -3.488
H -0.554 -1.215 -2.979
H -1.768 -0.269 -3.873
H -2.468 -0.615 -1.168
H 1.675 0.119 -1.425
H 0.670 2.308 1.914
H 1.666 1.261 2.933
H -0.084 1.293 3.145
H 0.485 -2.389 1.554
H 0.519 -1.545 3.000

Transition state (Å), 43.7 kcal/mol above it:
C -1.209 -0.568 -2.365
P -0.830 0.877 -1.294
C 0.928 0.861 -1.483
C 1.772 0.396 -0.521
Si 0.556 0.036 0.725
C -0.009 1.295 1.952
N 0.463 -1.518 1.376
H -0.992 -0.260 -3.388
H -0.588 -1.429 -2.123
H -2.263 -0.826 -2.285
H -1.133 0.013 -0.028
H 2.846 0.328 -0.638
H -0.217 2.244 1.460
H 0.772 1.454 2.697
H -0.915 0.962 2.461
H 0.859 -2.309 0.899
H -0.214 -1.788 2.072

Product (Å), at -3.4 kcal/mol:
C -0.987 -0.108 -3.607
P -0.889 1.384 -2.503
C 0.105 0.842 -1.315
C 0.826 0.494 -0.276
Si 0.016 -0.216 1.247
C 0.175 0.925 2.705
N 0.838 -1.669 1.643
H -0.632 0.164 -4.600
H -0.396 -0.935 -3.225
H -2.029 -0.413 -3.692
H -1.413 -0.373 0.896
H 1.903 0.641 -0.307
H -0.398 1.836 2.540
H 1.216 1.199 2.877
H -0.206 0.452 3.611
H 0.940 -2.401 0.960
H 0.758 -2.055 2.568

Bond lengths, start to saddle to product (Å; atoms in order): P2–H11 1.41, 1.56, 3.86; C3–Si5 1.81, 2.39, 2.77; Si5–H11 3.85, 1.85, 1.48


C=C=C(CS)OCC → C=CC1(OCC)CS1

Reactant (Å):
C -1.055 -2.357 0.478
C -0.223 -1.386 0.197
C 0.636 -0.434 -0.086
C 2.071 -0.648 -0.472
S 2.646 -2.356 -0.421
O 0.347 0.902 -0.090
C -0.994 1.236 0.252
C -1.122 2.736 0.184
H -1.657 -2.827 -0.290
H -1.165 -2.728 1.489
H 2.706 -0.106 0.229
H 2.240 -0.219 -1.458
H 1.741 -2.843 -1.277
H -1.213 0.857 1.253
H -1.674 0.742 -0.447
H -0.437 3.210 0.884
H -2.139 3.032 0.440
H -0.896 3.095 -0.818

Transition state (Å), 31.2 kcal/mol above it:
C -0.050 -1.968 2.224
C 0.028 -1.766 0.897
C 0.263 -0.725 0.041
C 0.831 -1.070 -1.302
S 1.297 -2.808 -1.231
O -0.083 0.516 0.376
C -0.242 1.487 -0.673
C -0.901 2.693 -0.057
H -0.606 -2.801 2.631
H 0.519 -1.361 2.918
H 1.722 -0.463 -1.481
H 0.118 -0.857 -2.099
H 0.231 -2.745 0.073
H -0.857 1.062 -1.465
H 0.741 1.729 -1.083
H -1.874 2.424 0.349
H -1.039 3.465 -0.813
H -0.289 3.098 0.746

Product (Å), at -14.7 kcal/mol:
C -1.267 -1.663 1.747
C -0.776 -1.926 0.538
C -0.058 -0.937 -0.294
C -0.128 -1.081 -1.763
S 1.473 -1.644 -1.107
O 0.007 0.285 0.321
C 0.547 1.379 -0.413
C 0.797 2.492 0.573
H -1.781 -2.431 2.305
H -1.160 -0.686 2.192
H -0.085 -0.181 -2.361
H -0.768 -1.858 -2.157
H -0.870 -2.909 0.093
H -0.165 1.693 -1.180
H 1.472 1.063 -0.899
H -0.128 2.762 1.081
H 1.177 3.371 0.056
H 1.525 2.182 1.319

Bond lengths, start to saddle to product (Å; atoms in order): S5–H13 1.34, 1.68, 2.92; C2–H13 2.86, 1.30, 1.08; C3–S5 2.80, 2.65, 1.87


C/N=C(/OC)SSC → C=S.CNC(=S)OC

Reactant (Å):
C 1.466 -1.923 1.474
N 0.389 -1.638 0.540
C 0.314 -0.482 0.037
O -0.638 -0.122 -0.831
C -1.527 -1.179 -1.208
S 1.430 0.848 0.467
S 1.106 2.304 -0.907
C -0.371 3.118 -0.265
H 1.370 -1.332 2.387
H 2.446 -1.718 1.037
H 1.422 -2.974 1.746
H -2.220 -0.728 -1.910
H -0.973 -1.988 -1.674
H -2.049 -1.563 -0.335
H -0.530 3.993 -0.894
H -1.223 2.448 -0.342
H -0.215 3.430 0.763

Transition state (Å), 49.1 kcal/mol above it:
C 0.956 -0.637 1.591
N 0.154 -0.565 0.363
C 0.797 -0.230 -0.760
O 0.146 -0.385 -1.912
C -1.046 -1.185 -1.894
S 2.161 0.749 -0.773
S 0.834 2.590 0.177
C -0.589 1.910 0.763
H 1.451 0.306 1.824
H 1.714 -1.408 1.476
H 0.287 -0.913 2.401
H -1.320 -1.297 -2.936
H -0.847 -2.150 -1.435
H -1.838 -0.683 -1.345
H -1.490 2.055 0.175
H -0.460 0.476 0.532
H -0.712 1.861 1.841

Product (Å), at +22.1 kcal/mol:
C 1.110 -0.609 1.615
N 0.375 -0.691 0.369
C 0.928 -0.355 -0.807
O 0.155 -0.480 -1.900
C -1.178 -0.961 -1.771
S 2.462 0.221 -0.962
S 0.734 2.923 0.318
C -0.709 2.320 0.692
H 1.461 0.409 1.774
H 1.975 -1.268 1.594
H 0.440 -0.902 2.420
H -1.590 -0.947 -2.773
H -1.195 -1.985 -1.391
H -1.772 -0.308 -1.130
H -1.529 2.315 -0.020
H -0.551 -1.076 0.394
H -0.916 1.887 1.666

Bond lengths, start to saddle to product (Å; atoms in order): S6–S7 2.03, 2.46, 3.45; C8–H16 1.09, 1.46, 3.41; N2–H16 4.48, 1.22, 1.00